Computed activation energies (electronic energies, gas phase; from a machine-learned potential, ±0.6 kcal/mol)

reactant: CC1=CCC(F)=C(S)N1
product: CC1=CCC(F)=C([S-])[NH2+]1
barrier: 38.4 kcal/mol

reactant: CC1=CCC(F)=C(S)N1
product: C[C@@H]1NC(=S)[C@]2(F)C[C@H]12
barrier: 67.9 kcal/mol

reactant: CC1=CCC(F)=C(S)N1
product: CC1=CCC(F)=C([SH2+])[N-]1
barrier: 68.5 kcal/mol

reactant: CC1=CCC(F)=C(S)N1
product: C[C@@H]1N=C(S)[C@@]2(F)C[C@@H]12
barrier: 71.2 kcal/mol

reactant: CC1=CCC(F)=C(S)N1
product: CC1=N[C@@H](S)[C@]2(F)C[C@H]12
barrier: 73.5 kcal/mol

reactant: CC1=CCC(F)=C(S)N1
product: CC1=CCC(F)C(S)=N1
barrier: 83.6 kcal/mol